Retro-[4+2] cycloaddition: 6 computed examples (electronic energies, gas phase; products apart; closed-shell steps only; ±3 kJ/mol)

(reaction energy; kJ/mol)
C[C@@H]1C=NOO[C@]1(N)Br>>C/C=C/N=O.NC(=O)Br  -145
O=C1SCOC2=C1C2>>C=S.O=C=C1CC1=O  +69
NC1NCC(Cl)=C=C1Br>>C=N.N/C=C(/Br)C#CCl  +72
CCC1CC(C)=C=CS1>>C#CC(=C)C.CCC=S  +95
CCC1CC(C)=C=CS1>>C=CCC.CC#CC=S  +96
CC1=COC(=O)CC1>>C=C(C)C=O.C=C=O  +174